Loss of methane: 15 computed examples (gas phase, no zero-point energy; products apart, ions in contact; closed-shell steps only; from a machine-learned potential)

reaction energy in kJ/mol
C#CC[OH+]C(C)(C)C | C.C#CC[O+]=C(C)C | 15 ± 1
CCOC(C)/N=N\C | C.C=N/N=C/OCC | -13 ± 2
CC1(C)N=CCC1[SiH3] | C.CC1=NC=CC1[SiH3] | 51 ± 2
CCC(Br)B(C)N | C.CCC(Br)B=N | 153 ± 2
CNC(CO)OC(C)=O | C.CNC1COC(=O)O1 | 8 ± 3
C[C@@H](N)C[C@@H](C)C#CN | C.CC(C#CN)CC=N | 66 ± 3
CSCC(=O)/C=C/NC(C)=O | C.CSCC(=O)/C=C/N=C=O | 77 ± 3
CC(=O)NC(O)(C#N)CCC#N | C.N#CCCC(O)(C#N)N=C=O | 81 ± 4
CSCC1=C(C)C1C | C.CS/C=C1C=C/1C | 96 ± 2
CC(=O)NCC(O)(C#N)C(C)(C)C | C.CC(C)(C)C(O)(C#N)CN=C=O | 86 ± 4
CC(O)(C#N)c1ccc(N)cc1 | C.N#CC(=O)c1ccc(N)cc1 | 32 ± 4
CC(O)(C#N)CCO | C.N#CC(=O)CCO | 60 ± 2
CNCC/C(C)=C(/C)O | C.CNCCC(C)=C=O | 64 ± 3
CC(C)(O)C#N | C.CC(=O)C#N | 58 ± 2
C=CC(=C(\F)[SiH2]C)/C(C)=N/N | C.C=CC(=C=NN)/C(F)=[SiH]/C | 253 ± 3